Ring closure (ring of 4): 10 computed examples (gas phase, electronic energies; closed-shell steps only)

barrier, reaction energy in kcal/mol
CN/C(Cl)=C(/C)C=N → CNC1(Cl)NC=C1C: 51.8 ± 0.6, 21.4 ± 0.6
C/C=C1\N=CCC=C1Br → C[C@H]1C2=N[C@@H]1CC=C2Br: 81.0 ± 0.6, 65.0 ± 0.6
C=C(CCl)/C(=C/C)CC → CCC1=C(CCl)CC1C: 40.8 ± 0.6, 4.9 ± 0.6
CC/C(C)=C(N)\C(C)=N\N → CCC1(C)C(N)=C(C)N1N: 40.0 ± 0.7, 19.7 ± 0.7
C/C(O)=C(/CN(C)F)N=O → CN(F)CC1=NOC1(C)O: 34.6 ± 0.7, 4.2 ± 0.7
C=C1SNNC1C → CC1[C-]2C[NH+]1NS2: 74.2 ± 0.6, 70.4 ± 0.6
C/C(=N/O)[N+](=O)[O-] → CC1=[N+]([O-])ON1O: 72.0 ± 2.1, 49.3 ± 0.5
C=C/C(C)=C(\Br)CN → CC1=CCC1(Br)CN: 49.5 ± 0.6, 3.4 ± 0.6
C=C=C(F)/C(C)=C/N → C=C1C(F)=C(C)C1N: 26.5 ± 0.6, -5.6 ± 0.6
C=C(C)/C(C)=C(/C)CBr → CC1=C(C)C(C)(CBr)C1: 41.6 ± 0.6, 1.6 ± 0.6